[3,3] sigmatropic shift, calculated (gas phase, electronic energies; closed-shell steps only; ±0.7 kcal/mol)

(reaction energy, barrier; kcal/mol)
C=CC(NC(C)=O)OC(=O)CCOC | COCCC(=O)O/C=C/COC(C)=N | +19 | 56
C=CC(C)OC(=O)CCOC | C/C=C/COC(=O)CCOC | +1 | 45
C=CC(OC(=O)CB(O)O)B(O)O | O=C(CB(O)O)OC/C=C/B(O)O | -3 | 66
C=C[C@H](CC(C)=O)OC(=O)C[C@H]1CO1 | CC(=O)C/C=C/COC(=O)CC1CO1 | +1 | 45
C=CC(O)OC(=O)CC(=C)C | C=C(C)CC(=O)OC/C=C/O | +4 | 42
C=CC(OC(=O)CBr)B(O)O | O=C(CBr)OC/C=C/B(O)O | -2 | 38